COC(=O)OCC(F)(F)F with 6 partners: lowest computed barriers found (electronic energies, gas phase; relative to the pair in contact; products in contact; machine-learned potential, ±0.8 kcal/mol)

cyanide: COC([O-])(C#N)OCC(F)(F)F, barrier 8 kcal/mol, ΔE 1 kcal/mol
methanethiolate: CSC.O=C([O-])OCC(F)(F)F, barrier 9 kcal/mol, ΔE -34 kcal/mol
acetate: COC(C)=O.O=C([O-])OCC(F)(F)F, barrier 14 kcal/mol, ΔE -17 kcal/mol
borohydride: B.C.O=C([O-])OCC(F)(F)F, barrier 18 kcal/mol, ΔE -14 kcal/mol
bromide: CBr.O=C([O-])OCC(F)(F)F, barrier 18 kcal/mol, ΔE 4 kcal/mol
dihydrogen phosphate: COC(O)(OCC(F)(F)F)OP(=O)([O-])O, barrier 51 kcal/mol, ΔE 5 kcal/mol